Isomers, calculated energies in kcal/mol (gas phase, no zero-point energy; best shapes found; ±0.6 kcal/mol)

isomer,energy
OC1CCCC(=S)C1,0.0
OC1CCC=C(S)C1,2.9
C=C1CCCC(O)S1,5.7
CC(=S)CCCC=O,11.8
CCCC(=S)CC=O,12.9
S[C@@]12CCC[C@@H](C1)O2,15.3
C=C(S)CCCC=O,15.8
C=C(O)CCCC=S,21.9
C=CCC(O)CC=S,25.8

isomer,energy
C=C(SCBr)C(C)=N,0.0
CC1=C(SCBr)CN1,16.4
C=[S+][C-](CBr)C(C)=N,24.1
CC(=N)[C-](C)/[S+]=C/Br,29.4

isomer,energy
CCC1CCC(=O)C1,0.0
CC/C=C/C(=O)CC,14.2
CCC(C=C=O)CC,22.6
CC[C@@H]1CC[C@@H]1C=O,26.7
CC[C@@H]1[C@H](C)[C@@H]1C=O,27.2
CCC(C#CO)CC,52.4

isomer,energy
CC1C[NH+]=C1SP[O-],0.0
C=C(C)C(=N)SOP,22.1
CC1=C(SOP)NC1,42.9

isomer,energy
CCC(CC)OC=O,0.0
CC[C@@H]1CC[C@@H](O)O1,4.8
CCC(O)CCC=O,12.1
CC/C=C/CC(O)O,14.5
C/C=C/CCC(O)O,15.8
CCC(O)C/C=C\O,18.3

isomer,energy
CC1(ON)ON=C1N,0.0
C/C(ON)=C(/N)N=O,6.3
CC(ON)ON=C=N,11.6
C[C@]12ON[C@@]1(N)NO2,15.6